Computed reactions, easiest found (gas phase, no zero-point energy; products apart; closed-shell steps only; ±0.6 kcal/mol)

reaction, barrier, reaction energy (kcal/mol)
CCC1(CO)BC1 -> BC/C(=C\O)CC | 8.8 | -17.0
CCC1(CO)BC1 -> BC/C(=C\C)CO | 11.9 | -13.2
CCC1(CO)BC1 -> BCCC(=C)CO | 39.2 | -8.7
CCC1(CO)BC1 -> B=C(C)CC.C=O | 52.9 | 25.5
O=C1C[C@@H]2[C@H](CCl)[C@H]12 -> C=CC(C=C=O)CCl | 26.4 | -3.7
O=C1C[C@@H]2[C@H](CCl)[C@H]12 -> OC1=CC(/C=C/Cl)C1 | 64.8 | 6.7
O=C1C[C@@H]2[C@H](CCl)[C@H]12 -> OC1=C2[C@@H](CCl)[C@H]2C1 | 78.0 | 51.9
O=C1C[C@@H]2[C@H](CCl)[C@H]12 -> OC1=C[C@@H]2[C@H](CCl)[C@H]12 | 93.4 | 23.8
C=N[C@@H](C)C(=O)[C@H](C)C=O -> CC1=COCNC(C)C1=O | 31.9 | -7.1
C=N[C@@H](C)C(=O)[C@H](C)C=O -> CC1=NCO[C@@H]1[C@H](C)C=O | 58.1 | -7.7
C=N[C@@H](C)C(=O)[C@H](C)C=O -> C=NC(C)/C(O)=C(\C)C=O | 61.9 | -0.9
C=N[C@@H](C)C(=O)[C@H](C)C=O -> C=N/C(C)=C(/O)C(C)C=O | 68.9 | 3.1
CCC(=O)OC(=O)SCSC -> CCC(=O)O.O=C1CSCS1 | 73.3 | -1.7
CCC(=O)OC(=O)SCSC -> C/C=C(/O)OC(=O)SCSC | 79.9 | 19.3
CCC(=O)OC(=O)SCSC -> C/C=C(\O)OC(=O)SCSC | 82.6 | 17.3
CCC(=O)OC(=O)SCSC -> CCC(=O)OC1(O)CSCS1 | 87.8 | -1.4